Hydrogen shift: 12 computed examples (electronic energies, gas phase; closed-shell steps only)

(barrier; kcal/mol)
- C=C1COC2([BH2-][SH+]2)C(=O)O1 → C=C1C[OH+]C2([BH2-]S2)C(=O)O1: 40.6 ± 0.7
- S=N/C=C1/CC=CNC1 → [S-]/N=C\C1=CC=C[NH2+]C1: 47.9 ± 2.1
- C=C1NCC(C)P1 → C=C1[NH2+]CC(C)[P-]1: 55.8 ± 0.5
- S=NC1NCNC2=C1N=NC2 → S=NC1[NH2+]C[N-]C2=C1N=NC2: 56.6 ± 2.2
- C1=COCN1 → C1=[NH+][CH-]OC1: 64.2 ± 0.4
- CC1OC(C)(C)CC1=S → CC1[OH+]C(C)(C)C=C1[S-]: 64.5 ± 0.6
- O=CC1=CSCO1 → [O-]/C=C1\C[S+]=CO1: 67.9 ± 0.5
- O=C1CCNCN1O → [O-]C1=CC[NH2+]CN1O: 69.0 ± 0.6
- O[C@H]1CCNN[C@@H]1O → O[C-]1CCN[NH2+]C1O: 73.9 ± 0.6
- C=C1C(=O)NNCC1N → C=C1C(=O)[NH2+]N[CH-]C1N: 85.8 ± 0.6
- CC[C@H]1NC(C)(C)[C@H]1O → CCC1[NH2+]C(C)(C)[C-]1O: 86.5 ± 0.7
- C=C1CC(C)C(=O)N1 → C=C1[CH-]C(C)C(=O)[NH2+]1: 95.2 ± 0.6